Lowest calculated barriers found (electronic energies, gas phase; from a machine-learned potential, ±0.7 kcal/mol)

reaction, barrier, reaction energy (kcal/mol)
Fc1ccc(C2C=CC=C2)cc1>>Fc1ccc(C2=CC=CC2)cc1  27  -5
Fc1ccc(C2C=CC=C2)cc1>>FC1=C[C@@H]2[C@@H]3C=C[C@H]4[C@@H]3[C@@]24C=C1  68  59
C1=CC(c2ccccc2)C=C1>>C1=CCC(c2ccccc2)=C1  27  -6
C1=CC(c2ccccc2)C=C1>>C1=C[C@@H]2C3=C[C@H]1[C@H]1C=C[C@@H]3[C@H]12  86  74